Computed reactions and their energies (gas phase, electronic energies; reactants and products apart; closed-shell steps only; from a machine-learned potential)

**COC1=C(Cl)N1.CPC1=C(C)NO1**
→ COC(=N)[C@]1(Cl)[C@]2(C)NO[C@@]21PC: ΔE = -3.63 ± 0.04 eV


**C[C@H]1C[C@@H](N)N1.NCCNC=S**
→ CC1CC(N[SH+][CH-]NCCN)N1: ΔE = 2.75 ± 0.04 eV


**O[C@H]1[C@H]2P[C@@]12CCl**
→ O/C=C/C(=P)CCl: ΔE = -0.80 ± 0.02 eV
→ O=CC1(CCl)CP1: ΔE = -1.25 ± 0.02 eV
→ O=C[C@H]1P[C@@H]1CCl: ΔE = -1.20 ± 0.02 eV
→ C=C1[C@H](PCl)[C@@H]1O: ΔE = -0.43 ± 0.02 eV
→ OPC1(CCl)C=C1: ΔE = 0.10 ± 0.02 eV
→ OPC1C=C1CCl: ΔE = 0.11 ± 0.02 eV


**NOC(O)C=O.S=c1[nH][nH]scno1**
→ NO[C@H](O)[C@@H](O)Sc1n[nH]scno1: ΔE = -0.44 ± 0.04 eV


**C1CP2OC12.C=C=C=NBC**
→ C=C=C=NB(C)OP1CCC1: ΔE = -3.01 ± 0.03 eV
→ C=C1/C(=N/BC)OP2CCC12: ΔE = -3.35 ± 0.04 eV
→ CBN=C=CC[C@H]1C[C@@H]2OP12: ΔE = -1.68 ± 0.03 eV


**C=CC(Br)OC.FC1OCO1**
→ COC(Br)CCC1(F)OCO1: ΔE = -1.41 ± 0.03 eV


**CSC/C(O)=C/F**
→ C=C(O)CF.C=S: ΔE = 1.13 ± 0.02 eV
→ CSCC=C=O.F: ΔE = 0.19 ± 0.02 eV
→ CSC=C=CF.O: ΔE = 1.24 ± 0.02 eV


**N[C@H](F)[C@]12CC[C@@H](Cl)C1=NO2**
→ N[C@H](F)C1=C(N=O)[C@H](Cl)CC1: ΔE = -0.55 ± 0.03 eV
→ N#C[C@H](Cl)CCC(=O)[C@H](N)F: ΔE = -2.57 ± 0.03 eV
→ F.N=C[C@]12CC[C@@H](Cl)C1=NO2: ΔE = 0.72 ± 0.03 eV
→ ClC1CCC2=C1NO2.N=CF: ΔE = 1.65 ± 0.03 eV
→ Cl.N[C@H](F)[C@]12CC=CC1=NO2: ΔE = 0.83 ± 0.03 eV
→ N[C@H](F)[C@H]1CCC(Cl)=C1N=O: ΔE = -0.47 ± 0.03 eV


**C[C@]1(N=N)N=NCC[C@@H]1CP**
→ CC1=NNCCC1CP.N#N: ΔE = -2.67 ± 0.03 eV
→ CC1=[NH+][N-]CCC1CP.N#N: ΔE = -1.82 ± 0.03 eV
→ C.[N-]=NC1=[N+]=NCCC1CP: ΔE = 0.38 ± 0.03 eV
→ C.N=NC1=NN=CCC1CP: ΔE = 0.43 ± 0.03 eV


**C=COC(CC)(N=S)PN=N**
→ CC/C(=N\SCC=O)PN=N: ΔE = -1.56 ± 0.09 eV
→ CC[C@]12O[C@H](C)N[N+]#P1N2[S-]: ΔE = -1.49 ± 0.09 eV
→ C=COC(P)(CC)N=S.N#N: ΔE = -2.10 ± 0.09 eV
→ C=C.C=CO/C(=N\S)PN=N: ΔE = 0.30 ± 0.09 eV


**CC1=C(S)CC(N)O1**
→ CC(=O)C(S)CC=N: ΔE = 0.05 ± 0.02 eV
→ CC(=O)[C@]1(S)C[C@H]1N: ΔE = 0.52 ± 0.02 eV
→ C[C@]12O[C@H](N)C[C@H]1S2: ΔE = 0.24 ± 0.03 eV
→ C/C(O)=C(\S)CC=N: ΔE = 0.59 ± 0.02 eV
→ C=C1OC(N)CC1=S.[H][H]: ΔE = 1.45 ± 0.02 eV
→ Cc1occc1S.N: ΔE = 0.29 ± 0.02 eV


**FC1(OC(=S)Br)ON1[SiH3]**
→ O=C(Br)SN([SiH3])C(=O)F: ΔE = -3.61 ± 0.03 eV
→ O=C(Br)SO/C(F)=N\[SiH3]: ΔE = -2.34 ± 0.03 eV
→ O=C(Br)SO/C(F)=N/[SiH3]: ΔE = -2.47 ± 0.03 eV